Calculated reactions, lowest barriers found (gas phase, no zero-point energy; products apart; closed-shell steps only)

CN(CON)C(F)Cl

| product | reaction energy (kJ/mol) | barrier (kJ/mol) |
|---|---|---|
| C/N=C/F.NOCCl | +59 ± 2 | 249 ± 2 |
| C=NC(F)Cl.CON | +99 ± 2 | 362 ± 2 |
| NCN(CO)C(F)Cl | -166 ± 2 | 366 ± 9 |
| C=NC.NOC(F)Cl | +76 ± 2 | 411 ± 3 |

---

C[C@H]1[C@H](N)O[C@]1(N)S

| product | reaction energy (kJ/mol) | barrier (kJ/mol) |
|---|---|---|
| CC(C=O)C(N)=S.N | -33 ± 2 | 92 ± 2 |
| C[C@H](C(N)=S)[C@H](N)O | -86 ± 2 | 123 ± 2 |